Easiest reactions found, calculated (electronic energies, gas phase; relative to separate molecules)

{"reactant": "C=C/C([SiH2]C)=C(\\C)SS", "reactions_kcal_mol": [{"product": "C=C(SS)/C(=C\\C)[SiH2]C", "barrier": 38.7, "reaction_energy": -2.1, "error": 0.6, "type": "[1,5] hydrogen shift"}, {"product": "C=CC([SiH2]C)C1(C)SS1", "barrier": 50.3, "reaction_energy": -1.9, "error": 0.6}, {"product": "C[SiH2]/C(=C/CS)C(C)=S", "barrier": 50.4, "reaction_energy": -1.0, "error": 0.6, "type": "[1,5] shift of a group"}]}

---

{"reactant": "C#CN.Nc1ccccc1", "reactions_kcal_mol": [{"product": "C=C(N)C1C=CC=CC1=N", "barrier": 35.0, "reaction_energy": -16.4, "error": 0.7, "type": "addition"}, {"product": "NC1=C[C@@]2(N)C=C[C@@H]1C=C2", "barrier": 38.5, "reaction_energy": -5.2, "error": 0.7, "type": "[4+2] cycloaddition"}, {"product": "NC1=C[C@H]2C=C[C@@H]1C=C2N", "barrier": 39.1, "reaction_energy": -9.3, "error": 0.7, "type": "[4+2] cycloaddition"}, {"product": "N=C=CC1CC=CC=C1N", "barrier": 40.6, "reaction_energy": -5.0, "error": 0.7, "type": "addition"}, {"product": "N=C=CC1C=CC=C(N)C1", "barrier": 41.6, "reaction_energy": -4.9, "error": 0.7, "type": "addition"}, {"product": "N=C=CC1C=CC(N)=CC1", "barrier": 43.2, "reaction_energy": -2.2, "error": 0.7, "type": "addition"}, {"product": "N=C=CC1C=C(N)C=CC1", "barrier": 43.3, "reaction_energy": -2.6, "error": 0.7, "type": "addition"}]}

---

{"reactant": "O=C=C(CC=O)N=O", "reactions_kcal_mol": [{"product": "O=C1OC=C/C1=N\\O", "barrier": 28.3, "reaction_energy": -29.4, "error": 0.6}, {"product": "O=NC1=CCOC1=O", "barrier": 32.7, "reaction_energy": -10.3, "error": 2.1}, {"product": "O=NC1C=COC1=O", "barrier": 41.2, "reaction_energy": -8.4, "error": 0.6}, {"product": "O=C1OC2CC1=NO2", "barrier": 42.8, "reaction_energy": 32.1, "error": 0.6}]}